Calculated reactions (gas phase, no zero-point energy; relative to separate molecules; closed-shell steps only; from a machine-learned potential, ±2 kcal/mol)

F[Si]1([CH3:3])C=N1.O=N/C=N/[CH:2]=[CH2:1]>>O=N/C=N/[CH2:2][CH2:1][CH2:3][Si]1(F)C=N1
broken C3–H4; formed C1–C3, C2–H4
energy change -17.8 kcal/mol   activation energy 81.6 kcal/mol